Calculated reaction energies (electronic energies, gas phase; reactants and products apart; ±0.5 kcal/mol)

From CNC.O=CO

| product | reaction energy (kcal/mol) | kind |
|---|---|---|
| CN(C)C(O)O | -3 | addition |
| CNC.O.[C-]#[O+] | 9 | loss of water |
| CNCC(O)O | -5 | addition |